Calculated relative energies of isomers, kJ/mol (electronic energies, gas phase; best shapes found; from a machine-learned potential)

C=C=C1/C(=C\C)N(N)[C]C1Cl < C=C/C=C(\C=C)N(N)C#CCl < C=C=C/C(=C\C)N1N/C1=C/Cl < C=C=C/C(=C\C)N(N)C#CCl
0, 34 ± 3, 51 ± 3, 92 ± 3

O=CCC(=O)S < O=C(S)C1CO1 < OC(=S)C1CO1 < SC1=COCO1 < O/C(S)=C1\CO1
0, 88 ± 2, 101 ± 2, 110 ± 2, 225 ± 2

CC(=O)CC(S)(S)C(C)=O < C=C1CC(S)(S)C(C)(O)O1 < C=C(O)CC(S)(S)C(C)=O < C[C@@]12C[C@@](S)(S1)[C@](C)(O)O2 < C=C(O)C(S)(S)CC(C)=O < C=C(O)CC(S)(S)C(=C)O
0, 32 ± 3, 44 ± 3, 52 ± 3, 62 ± 3, 112 ± 3

N#CC=C1C=CC(=[N+]([O-])[O-])C=C1 < N#C[CH-]c1ccc(ON=O)cc1 < N#C/C=C1C=C/C(=N/[O-])[C@@H]2O[C@H]\12 < N#CCC1=C=CC(=[N+]([O-])[O-])C=C1
0, 70 ± 4, 77 ± 4, 178 ± 4